[R]CC#N with hydrogen cyanide (addition): calculated barriers for 11 substituents R (gas phase, no zero-point energy; relative to separate molecules; closed-shell steps only; lowest routes found; machine-learned potential)

R = isopropyl: C#N.CC(C)CC#N → C=NN=C=CC(C)C

barrier, kJ/mol
C#N.COC(=O)CC#N → C=NN=C=CC(=O)OC: 255 ± 3
C#N.CCC#N → C=NN=C=CC: 269 ± 2
C#N.N#CCCCO → C=NN=C=CCCO: 278 ± 3
C#N.CC(C)CC#N → C=NN=C=CC(C)C: 269 ± 3
C#N.CC#N → C=C=NN=C: 280 ± 2
C#N.N#CC[SiH3] → C=NN=C=C[SiH3]: 260 ± 2
C#N.N#CCC#N → C=NN=C=CC#N: 253 ± 2
C#N.N#CCO → C=NN=C=CO: 252 ± 2
C#N.N#CCCl → C=NN=C=CCl: 265 ± 2
C#N.N#CCOC(F)(F)F → C=NN=C=COC(F)(F)F: 270 ± 3
C#N.N#CCCCl → C=NN=C=CCCl: 270 ± 2